Lowest calculated barriers found (gas phase, no zero-point energy; products apart; closed-shell steps only; machine-learned potential, ±3 kJ/mol)

reaction, reaction energy, barrier (kJ/mol)
CN[Si](Br)(CC=C(C)C)OC>>C=CC(=C)C.CN[SiH](Br)OC  138  286
CN[Si](Br)(CC=C(C)C)OC>>CO[Si]1(Br)CCC(C)(C)N1C  -43  314
CN[Si](Br)(CC=C(C)C)OC>>CN[Si@@]1(Br)C[C@H](C(C)C)CO1  -55  423
NC(F)=C=CC(O)Cl>>N/C(F)=C/C(Cl)C=O  -100  120
NC(F)=C=CC(O)Cl>>Cl.NC(F)=C=CC=O  36  142
NC(F)=C=CC(O)Cl>>C#CC(N)F.O=CCl  45  199
NC(F)=C=CC(O)Cl>>F.N=C=C=CC(O)Cl  67  211
NC(F)=C=CC(O)Cl>>Cl.NC(F)=C=C=CO  106  220
BCC1(CC)SC=C(SN)S1>>CCC12C[BH-]3C(C(SN)S1)[S+]32  -92  24
BCC1(CC)SC=C(SN)S1>>CCC12[BH2-]C[S+]1C(SN)=CS2  85  212
BCC1(CC)SC=C(SN)S1>>[BH2-]=C[C@@]1(CC)S[C@H](SN)C=[S+]1  169  228
BCC1(CC)SC=C(SN)S1>>BC[C@@]1(CC)S[C][C@@H](SN)S1  177  271
CC(=O)[NH+]=C=NCc1ccccc1>>CC(=[OH+])N=C=NCc1ccccc1  -14  163
CC(=O)[NH+]=C=NCc1ccccc1>>CC(=O)NC#[N+]/C=C1/C=CC=CC1  97  369
C=C(CC)C(C)(C=O)C(=N)O>>C=C(CC)C(C)(C=O)C(N)=O  -59  137
C=C(CC)C(C)(C=O)C(=N)O>>C=C(CC)C(C)C=O.N#CO  112  421
CC(C)=NC(=O)C(=O)C#N>>C=C(C)/N=C(\O)C(=O)C#N  31  136